Easiest reactions found, calculated (gas phase, no zero-point energy; reactants and products apart; ±2 kJ/mol)

From Br.O=CCC(=O)F
* O=C(F)CC(O)Br, Ea = 88 kJ/mol; reaction energy -65 kJ/mol  (addition)
* O[C@@]1(F)C[C@@H](Br)O1, Ea = 111 kJ/mol; reaction energy 17 kJ/mol
* F.O=CCC(=O)Br, Ea = 117 kJ/mol; reaction energy 10 kJ/mol
* O=CCC(O)(F)Br, Ea = 137 kJ/mol; reaction energy -9 kJ/mol  (addition)